Calculated reactions (gas phase, electronic energies; closed-shell steps only; from a machine-learned potential, ±0.5 kcal/mol)

# CC[SiH2]C(=O)CF

| product | barrier (kcal/mol) |
|---|---|
| C=C=O.CC[SiH2]F | 50.3 |
| CC/[SiH]=C(\O)CF | 64.6 |
| CC[SiH2]/C(O)=C\F | 68.0 |
| CC[SiH2]CC(=O)F | 71.4 |
| CC[SiH2]CF.[C-]#[O+] | 79.4 |

* * *

# CC(=N)CC(C)C

| product | barrier (kcal/mol) |
|---|---|
| C=C(C)N.C=CC | 57.8 |
| C=C(N)CC(C)C | 68.1 |
| C.CC(C)CC#N | 100.2 |
| CC#N.CC(C)C | 101.0 |
| C=C=N.CC(C)C | 104.0 |